[1,2] shift of a group: 12 computed examples (gas phase, no zero-point energy; closed-shell steps only; machine-learned potential)

(barrier, reaction energy; kcal/mol)
- O=C1C2=NCC1O2 → O=C1C2CN1[C]O2: 0.9 ± 0.5, -13.2 ± 0.5
- CN1C(=S)C2=C1CN2 → CN1[C]C2(CN2)C1=S: 21.9 ± 0.6, -13.4 ± 0.6
- O=C1COCNO1 → O=C1COC[NH+]1[O-]: 33.6 ± 0.5, +30.6 ± 0.5
- C=CCOC(C=C)[N+](=O)[O-] → C=CCOC(C=C)ON=O: 44.7 ± 0.7, -1.4 ± 0.7
- C=CC(OC/C=C\Br)[N+](=O)[O-] → C=CC(OC/C=C\Br)ON=O: 46.1 ± 0.8, -1.2 ± 0.8
- C[C@H]1CCNO[C@]1(C)[Si@@H](C)N → CC1CC[NH+]([O-])C1(C)[SiH](C)N: 51.3 ± 2.2, +15.5 ± 0.8
- C=CC(OC/C=C\[N+](=O)[O-])S(C)(=O)=O → C=CC(OC/C=C\ON=O)S(C)(=O)=O: 56.8 ± 1.0, -1.0 ± 1.0
- C=CCOC/C=C/[N+](=O)[O-] → C=CCOC/C=C/ON=O: 61.8 ± 0.7, +1.7 ± 0.7
- C=CC(C)OC/C=C/[N+](=O)[O-] → C=CC(C)OC/C=C/ON=O: 62.4 ± 0.8, +2.1 ± 0.8
- C=CC(OC/C=C/[N+](=O)[O-])[Si](C)(C)C → C=CC(OC/C=C/ON=O)[Si](C)(C)C: 62.4 ± 1.0, +1.9 ± 1.0
- C=CC(OC/C=C/[N+](=O)[O-])c1ccc(C(F)(F)F)cc1 → C=CC(OC/C=C/ON=O)c1ccc(C(F)(F)F)cc1: 63.1 ± 1.4, +1.6 ± 1.4
- C=CC(CF)OC/C=C/S(C)=O → C=CC(CF)OC/C=C/OSC: 65.7 ± 0.9, +5.8 ± 0.8